Loss of hydrogen bromide, calculated barrier and reaction energy (gas phase, electronic energies; products apart; closed-shell steps only)

(barrier, reaction energy; kcal/mol)
CC1(C)NC1(C)Br | Br.CC1=NC1(C)C | 35.3 ± 0.6 | 22.6 ± 0.5
CO[C@]([SiH3])(Br)[C@@](C)(O)CF | Br.COC(=[SiH2])C(C)(O)CF | 47.6 ± 0.8 | 36.7 ± 0.7
BrC1=C=CCNC1 | Br.C1#CCNC=C1 | 61.2 ± 0.6 | 30.7 ± 0.5
C=CP/C(Br)=C\O | Br.C=CP=C=CO | 61.9 ± 2.1 | 27.0 ± 0.5
C[C@]1(Br)CO[C@@H]1O | Br.CC1=COC1O | 65.1 ± 0.5 | 26.1 ± 0.5
CO/C(S)=C(\C)Br | Br.C=C=C(S)OC | 73.2 ± 0.5 | 33.7 ± 0.5